Isomers, calculated energies in kcal/mol (gas phase, electronic energies; best shapes found)

| isomer | energy |
|---|---|
| C/C=C1/C=CC=C1C | 0.0 |
| CC1=C2[C@H](C)[C@@H]2C=C1 | 39.5 ± 0.3 |
| CC1=CCC2=C1C2C | 59.9 ± 0.3 |

---

| isomer | energy |
|---|---|
| CO/N=C1\CNONN1 | 0.0 |
| CONC1=NNONC1 | 1.7 ± 0.6 |
| CO/N=C(\CN[O-])N=[NH2+] | 5.4 ± 2.1 |
| CO/N=C(\CN[O-])[NH+]=N | 5.7 ± 2.1 |

---

| isomer | energy |
|---|---|
| CC(=O)NC(C)=C=C=C=O | 0.0 |
| CC(=N)C1=C(C(C)=O)C1=O | 9.5 ± 0.7 |
| CC1=C2OC(C)(N1)C2=C=O | 78.3 ± 0.7 |

---

| isomer | energy |
|---|---|
| C/C(=C\C=O)N=S | 0.0 |
| C=C(/C=C\O)N=S | 4.5 ± 2.1 |
| OC1C=C(N=S)C1 | 16.5 ± 2.1 |

---

| isomer | energy |
|---|---|
| C=C(C)C(=C)CNN | 0.0 |
| CC1=C(CNN)CC1 | 7.1 ± 0.6 |
| C[C@H]1CC[C@@]12CN2N | 14.8 ± 0.6 |
| C[C@]12CC[C@@H]1CNN2 | 17.6 ± 0.6 |

---

| isomer | energy |
|---|---|
| COC1(C)CCC(C)=C1C | 0.0 |
| CO[C@]1(C)C=C[C@H](C)[C@H]1C | 5.8 ± 0.4 |
| C=CC(C)(OC)/C(C)=C/C | 25.0 ± 0.4 |
| CO[C@]1(C)[C@H]2C[C@H](C)[C@]21C | 35.3 ± 0.4 |

---

| isomer | energy |
|---|---|
| C#CC1(F)CC=CS1 | 0.0 |
| FC1=C=CSC=CC1 | 9.2 ± 0.6 |
| C#C/C(F)=C/CC=S | 16.8 ± 0.6 |
| C#CC(F)/C=C\C=S | 18.9 ± 0.6 |
| C#C[C@]1(F)C[C@@H]1C=S | 24.8 ± 0.6 |
| C#CC1(F)C=C[CH-][SH+]1 | 55.9 ± 0.6 |

---

| isomer | energy |
|---|---|
| CC1=C[C@H](N)C[C@@](C)(O)C1 | 0.0 |
| C=C(C)CC(N)CC(C)=O | 9.4 ± 0.7 |
| C[C@@]12C[C@@H](N)C[C@@](C)(C1)O2 | 11.4 ± 0.7 |
| CC1(C)CC(C)(CC=N)O1 | 20.1 ± 0.7 |
| C[C@@]12[CH-][C@@](C)(C[C@@H](N)C1)[OH+]2 | 94.6 ± 0.7 |

---

| isomer | energy |
|---|---|
| C/C=C(/CC(C)O)C(=O)CC | 0.0 |
| CCC1=C(CC(C)O)CCO1 | 0.1 ± 0.5 |
| CC[C@]12OC[C@H]1[C@H]2C[C@H](C)O | 36.8 ± 0.5 |

---

| isomer | energy |
|---|---|
| CCS/C=C(\C)O | 0.0 |
| CCS/C(C)=C/O | 1.4 ± 0.5 |
| C=C([CH-]O)[SH+]CC | 76.2 ± 0.5 |